Calculated start, saddle point and product (electronic energies, gas phase; ±2 kJ/mol)

CC#CNC(=S)NC → CC#C/N=C(/S)NC ([1,3] hydrogen shift)

Start (Å)
N -0.31 -0.37 1.54
C 1.06 -0.33 1.73
S 1.68 -0.21 3.27
N 1.84 -0.41 0.64
C -0.95 0.14 0.45
C -1.55 0.58 -0.50
C -2.28 1.12 -1.64
C 1.47 -0.98 -0.65
H -0.81 -0.35 2.41
H 2.81 -0.37 0.86
H -3.34 1.14 -1.43
H -2.12 0.52 -2.53
H -1.96 2.14 -1.85
H 1.12 -0.22 -1.35
H 0.68 -1.72 -0.52
H 2.34 -1.47 -1.06

Saddle point (Å), 137 kJ/mol above the start
N -0.22 0.05 1.51
C 1.08 -0.20 1.63
S 1.42 -0.17 3.32
N 1.98 -0.43 0.68
C -0.96 0.17 0.39
C -1.74 0.31 -0.52
C -2.66 0.48 -1.64
C 1.72 -0.51 -0.75
H -0.12 0.11 2.89
H 2.91 -0.59 1.00
H -3.69 0.42 -1.30
H -2.51 -0.30 -2.39
H -2.52 1.45 -2.12
H 1.35 0.44 -1.14
H 0.98 -1.28 -0.97
H 2.65 -0.75 -1.25

Product (Å), 42 kJ/mol from the start
N -0.43 0.08 1.50
C 0.82 -0.14 1.66
S 1.43 -0.20 3.33
N 1.81 -0.35 0.76
C -1.03 0.18 0.30
C -1.72 0.30 -0.69
C -2.50 0.43 -1.92
C 1.64 -0.48 -0.68
H 0.25 0.10 3.85
H 2.72 -0.51 1.13
H -3.57 0.38 -1.71
H -2.26 -0.37 -2.62
H -2.30 1.38 -2.41
H 1.28 0.44 -1.12
H 0.94 -1.28 -0.92
H 2.61 -0.73 -1.10

Changing bonds at start, saddle and product (Å; atoms numbered as listed): N1–H9 1.01, 1.38, 2.45; S3–H9 2.63, 1.63, 1.33


CC1=C(Cl)CC=C1 → CC1=CCC=C1Cl ([1,5] hydrogen shift)

Start (Å)
C 1.53 -1.16 -0.90
C 0.45 -0.35 -0.27
C -0.44 -0.72 0.67
Cl -0.56 -2.27 1.41
C -1.37 0.39 1.03
C -0.87 1.50 0.15
C 0.16 1.06 -0.59
H 2.50 -0.70 -0.74
H 1.55 -2.17 -0.48
H 1.37 -1.24 -1.97
H -1.30 0.64 2.09
H -2.41 0.14 0.83
H -1.30 2.49 0.13
H 0.72 1.63 -1.31

Saddle point (Å), 132 kJ/mol above the start
C 1.56 -1.16 -0.79
C 0.41 -0.34 -0.30
C -0.65 -0.81 0.47
Cl -0.85 -2.43 1.02
C -1.52 0.24 0.81
C -0.93 1.45 0.19
C 0.24 1.04 -0.47
H 2.48 -0.58 -0.78
H 1.70 -2.05 -0.17
H 1.39 -1.49 -1.81
H -0.81 1.14 1.45
H -2.49 0.18 1.27
H -1.43 2.40 0.14
H 0.92 1.69 -0.98

Product (Å), 0 kJ/mol from the start
C 1.52 -1.21 -0.82
C 0.46 -0.34 -0.24
C -0.77 -0.84 0.39
Cl -1.10 -2.52 0.52
C -1.55 0.16 0.82
C -0.86 1.45 0.49
C 0.41 1.01 -0.18
H 2.34 -0.61 -1.21
H 1.93 -1.88 -0.06
H 1.12 -1.83 -1.61
H -0.66 2.04 1.39
H -2.50 0.07 1.31
H -1.47 2.07 -0.17
H 1.16 1.68 -0.56

Bond lengths, start to saddle to product (Å; atoms in order): C5–H11 1.09, 1.31, 2.16; C6–H11 2.17, 1.31, 1.09